Computed reactions, easiest found (electronic energies, gas phase; reactants and products apart; closed-shell steps only; machine-learned potential)

N#Cc1ccc(C(Cl)CCN)cc1
→ Cl.N#Cc1ccc(/C=C/CN)cc1: ΔE 16.3 ± 0.9 kcal/mol, Ea = 52.3 ± 0.9 kcal/mol
→ N#CC1=CC[C@@]2(C=C1)NCC[C@H]2Cl: ΔE 23.3 ± 0.9 kcal/mol, Ea = 66.5 ± 0.9 kcal/mol
→ N#CC1=CC=C2C[C@@H]1NCC[C@H]2Cl: ΔE 30.5 ± 0.9 kcal/mol, Ea = 128.5 ± 0.9 kcal/mol

C=COC.OB(O)CCCl
→ COC(C)OB(O)CCCl: ΔE -18.4 ± 0.7 kcal/mol, Ea = 40.8 ± 0.7 kcal/mol
→ CCCl.CO/C=C\B(O)O: ΔE -6.4 ± 0.7 kcal/mol, Ea = 62.2 ± 0.7 kcal/mol
→ COC(Cl)CCCB(O)O: ΔE -22.7 ± 0.7 kcal/mol, Ea = 63.5 ± 0.7 kcal/mol
→ C=CCCCl.COB(O)O: ΔE -32.2 ± 0.7 kcal/mol, Ea = 80.0 ± 0.7 kcal/mol
→ CO[C@@H](C)[C@H](Cl)CB(O)O: ΔE -24.1 ± 0.7 kcal/mol, Ea = 89.0 ± 0.7 kcal/mol

C=P.COc1ccc(CCCl)cc1
→ COC1=C[C@@H]2CP[C@H]1C=C2CCCl: ΔE -9.6 ± 0.9 kcal/mol, Ea = 19.9 ± 1.0 kcal/mol

CSCC(Cl)c1ccncc1
→ CS/C=C/c1ccncc1.Cl: ΔE 13.2 ± 0.8 kcal/mol, Ea = 54.8 ± 0.8 kcal/mol
→ Cl[C@@H]1CSC[C@@H]2C=C1CC=N2: ΔE 37.2 ± 0.8 kcal/mol, Ea = 81.7 ± 0.8 kcal/mol
→ C/[S+]=C\C(Cl)C1=CC[N-]C=C1: ΔE 69.8 ± 2.2 kcal/mol, Ea = 111.2 ± 2.1 kcal/mol

C=CN(C)C.CC(Cl)CCO
→ C[C@H](Cl)CCO[C@H](C)N(C)C: ΔE -16.7 ± 0.8 kcal/mol, Ea = 35.0 ± 0.8 kcal/mol

C=NC(=C=O)C#CC(N)ON
→ C=NC(=C=O)C=C=CN.N=O: ΔE 28.7 ± 0.8 kcal/mol, Ea = 43.1 ± 0.8 kcal/mol
→ C=NC(=C=C=C(N)ON)C=O: ΔE -4.1 ± 0.8 kcal/mol, Ea = 63.6 ± 0.8 kcal/mol